[R]c1ccc(CC)[nH]1 ([1,5] hydrogen shift): computed barriers against R (gas phase, no zero-point energy; closed-shell steps only; lowest routes found; ±0.6 kcal/mol)

R = amino: CCc1ccc(N)[nH]1 → CCC1=NC(N)C=C1

| R | barrier (kcal/mol) | reaction energy (kcal/mol) |
|---|---|---|
| H | 48 | 12 |
| amino | 50 | 13 |
| hydroxy | 52 | 13 |
| acetyl | 54 | 21 |
| dihydroxyboryl | 55 | 21 |